Calculated reactions, lowest barriers found (electronic energies, gas phase; reactants and products apart; machine-learned potential)

# CC1=C(CCF)CC1
1. C=C(C)C(=C)CCF; activation energy 38 ± 1 kcal/mol, energy change -7 ± 1 kcal/mol  (ring opening)
2. CCC(C)=C=CCF; activation energy 101 ± 1 kcal/mol, energy change 6 ± 1 kcal/mol
3. C=C=C(CC)CCF; activation energy 104 ± 1 kcal/mol, energy change 8 ± 1 kcal/mol

---

# C=C(C)N1C(=N)C1CC
1. CCC(C#N)N=C(C)C; activation energy 35 ± 1 kcal/mol, energy change -36 ± 1 kcal/mol
2. C/C=C/C(=N)N=C(C)C; activation energy 38 ± 1 kcal/mol, energy change -29 ± 1 kcal/mol
3. C/C=C\C(=N)N=C(C)C; activation energy 38 ± 1 kcal/mol, energy change -26 ± 1 kcal/mol
4. C=C(C)/N=C(/C=N)CC; activation energy 60 ± 1 kcal/mol, energy change -21 ± 1 kcal/mol
5. C#CC.CCC1N=C1N; activation energy 73 ± 1 kcal/mol, energy change 33 ± 1 kcal/mol
6. C=C=C.CCC1N=C1N; activation energy 76 ± 1 kcal/mol, energy change 34 ± 1 kcal/mol
7. C=C(C)N(C#N)CCC; activation energy 81 ± 1 kcal/mol, energy change -26 ± 1 kcal/mol

---

# N[C@H](F)COC1=N[SiH2]C[C@H]1F
1. F.N=CCOC1=N[SiH2]CC1F; activation energy 47 ± 1 kcal/mol, energy change 17 ± 1 kcal/mol  (loss of hydrogen fluoride)
2. C=C(N)F.O=C1N[SiH2]CC1F; activation energy 56 ± 1 kcal/mol, energy change 3 ± 1 kcal/mol

---

# C=C1[C@H](N)C[C@@H]1OC
1. C=O.CC1=CCC1N; activation energy 51 ± 1 kcal/mol, energy change 11 ± 1 kcal/mol  (loss of formaldehyde)
2. C=C1C=CC1OC.N; activation energy 69 ± 1 kcal/mol, energy change 20 ± 1 kcal/mol  (loss of ammonia)
3. C=C(OC)/C(C)=C/N; activation energy 77 ± 2 kcal/mol, energy change -17 ± 1 kcal/mol

---

# C=COCCl.O=C=CCC=O
1. C[C@H](OCCl)[C@@H]1C=COC1=O; activation energy 30 ± 1 kcal/mol, energy change -48 ± 1 kcal/mol

---

# C=CC(N)NC.N=CC=C=CO
1. CN[C@H](N)CC[C@@H](C#CO)C=N; activation energy 40 ± 1 kcal/mol, energy change -15 ± 1 kcal/mol  (addition)